Addition, calculated reaction energy (gas phase, electronic energies; relative to separate molecules; closed-shell steps only)

reaction energy in kcal/mol
C=P.O/C=C\CO | CPC(C=O)CO | -37.5 ± 0.5
C#CC/C=C/O.C=CC(=C)C | C#CCC(C=O)C(C)(C)C=C | -25.9 ± 0.4
C1=CCC=C1.O/C=C/C1CCC1 | O=C[C@H](C1CCC1)[C@H]1C=CCC1 | -27.2 ± 0.5
C=CC=C.NC(=O)/C=C/O | C=C[C@H](C)[C@H](C=O)C(N)=O | -27.0 ± 0.7
CCSC(=N)O.N#C/N=C\S | CCSC(=O)NC(S)NC#N | -27.2 ± 0.8
BO.C=CO | BOCCO | -10.7 ± 0.4
O/C=C\C(F)F.c1ccoc1 | O=C[C@H](C(F)F)[C@H]1CC=CO1 | -12.9 ± 0.8
C#C/C=C/O.O=CO | OC=C=C=CC(O)O | 8.6 ± 0.3
CC(=O)N/C=C/O.O | CC(=O)NC(O)CO | -19.8 ± 0.6
Cl.Nc1ccc(/C=C/O)cc1 | NC1=CC/C(=C\C(O)Cl)C=C1 | 13.4 ± 0.8
C=P.O/C=C/C1CCC1 | CPC(O)C=C1CCC1 | -24.2 ± 0.6
CCO.O/C=C\CF | CCOC(CO)CF | -13.7 ± 0.6
C1=CCC=C1.O/C=C/F | O=C[C@H](F)[C@@H]1C=CCC1 | -33.3 ± 0.6
C#N.O/C=C\Cl | C=NC(Cl)C=O | -6.1 ± 0.4
C=CO.N/C=C\O | N=CC(O)CCO | -22.8 ± 0.5
C=P.O/C=C\CO | O=CC(CO)CP | -31.4 ± 0.5
O/C=C/c1ccco1.[SiH4] | OC([SiH3])/C=C1\CC=CO1 | -4.4 ± 0.6
C1=CCC=C1.O/C=C\Cl | O=C[C@H](Cl)[C@H]1C=CCC1 | -26.0 ± 0.6
CC(=O)/C=C/O.FB(F)F | C/C(CC=O)=[O+]\[B-](F)(F)F | -13.4 ± 0.7
CP(C)C.O=[N+]([O-])/C=C/O | CP(C)CC(O)C[N+](=O)[O-] | -23.3 ± 0.7
C#[N+][O-].O/C=C\C1CC1 | O/N=C\O/C=C\C1CC1 | -23.6 ± 0.6
O.O/C=C/OC(F)(F)F | OC(O)COC(F)(F)F | -22.4 ± 0.6
C=CO.c1ccncc1 | O=CCC1C=CN=CC1 | 0.7 ± 0.6
O/C=C/CF.c1ccoc1 | FC/C=C/OC1CC=CO1 | -3.8 ± 0.7
C=CC/C=C/O.CS | C=CCC(CO)SC | -20.6 ± 0.6